Calculated reactions, lowest barriers found (gas phase, electronic energies; reactants and products apart; closed-shell steps only)

Reactions of CCC1N[SiH2]CS1

| product | reaction energy (kcal/mol) | barrier (kcal/mol) | kind |
|---|---|---|---|
| CC/C=[NH+]\[SiH-]CS | +45 ± 1 | 65 ± 1 |  |
| CC[C@@H]1N[Si@@H](C)S1 | -17 ± 1 | 74 ± 1 |  |
| CCC(N=[SiH2])SC | +45 ± 1 | 83 ± 1 |  |
| C/C=C/SC[SiH2]N | +10 ± 1 | 85 ± 1 |  |
| CC1CSC[SiH2]N1 | -2 ± 1 | 89 ± 1 |  |
| C1=N[SiH2]CS1.CC | +14 ± 1 | 96 ± 1 | loss of ethane |

Reactions of NSC12CP1C2.OCPS

| product | reaction energy (kcal/mol) | barrier (kcal/mol) | kind |
|---|---|---|---|
| CC1(SN)CP1OCPS | -31 ± 1 | 51 ± 1 |  |
| NSC1CP(OCPS)C1 | -34 ± 1 | 52 ± 1 |  |

Reactions of CO[C@@H](C)[C@@H](N)[C@](C)(F)Cl

| product | reaction energy (kcal/mol) | barrier (kcal/mol) | kind |
|---|---|---|---|
| C=C(F)[C@H](N)[C@H](C)OC.Cl | +21 ± 1 | 51 ± 1 | loss of hydrogen chloride |
| COC(C)/C(N)=C(\C)F.Cl | +14 ± 1 | 55 ± 1 | loss of hydrogen chloride |
| C=C[C@@H](N)[C@](C)(F)Cl.CO | +18 ± 1 | 69 ± 1 | loss of methanol |
| COC(C)/C(N)=C(/C)Cl.F | +10 ± 1 | 71 ± 1 | loss of hydrogen fluoride |
| C=C(Cl)[C@H](N)[C@H](C)OC.F | +17 ± 1 | 73 ± 1 | loss of hydrogen fluoride |
| CO[C-](C)[C@@H]([NH3+])[C@](C)(F)Cl | +73 ± 1 | 74 ± 1 | [1,3] hydrogen shift |

Reactions of C#CCC(C)O.N[C@@H]1N[C@H]1CO

| product | reaction energy (kcal/mol) | barrier (kcal/mol) | kind |
|---|---|---|---|
| C=C(C[C@H](C)O)N1[C@@H](N)[C@@H]1CO | -33 ± 1 | 78 ± 2 | addition |

Reactions of CC=C=CS/C=C\C

| product | reaction energy (kcal/mol) | barrier (kcal/mol) | kind |
|---|---|---|---|
| C#C[C@@H](C)[C@H](C)C=S | -1 ± 1 | 27 ± 1 | [3,3] sigmatropic shift |
| C#C[C@@H](C)[C@@H](C)C=S | 0 ± 1 | 30 ± 1 | [3,3] sigmatropic shift |

Reactions of OCC#CC(F)OCO

| product | reaction energy (kcal/mol) | barrier (kcal/mol) | kind |
|---|---|---|---|
| O=CO.OCC=C=CF | -4 ± 1 | 50 ± 1 | loss of formic acid |
| C=O.OCC#CC(O)F | +16 ± 1 | 53 ± 1 | loss of formaldehyde |
| C=O.OCC(O)=C=CF | +19 ± 1 | 60 ± 1 | loss of formaldehyde |
| OC/C=C1/OCOC1F | -28 ± 1 | 62 ± 1 |  |
| OCC1=CC(F)OCO1 | -34 ± 1 | 79 ± 1 |  |
| OCOC(F)/C=C1\CO1 | +1 ± 1 | 80 ± 1 |  |

Reactions of FC1=CC=CC1.OC#CC1C=C1

| product | reaction energy (kcal/mol) | barrier (kcal/mol) | kind |
|---|---|---|---|
| OC#C[C@@H]1[C@H]2[C@@H]1[C@@]1(F)C=C[C@@H]2C1 | -45 ± 1 | 13 ± 1 | [4+2] cycloaddition |
| OC1=C(C2C=C2)[C@@H]2C=C[C@@]1(F)C2 | -45 ± 1 | 17 ± 1 | [4+2] cycloaddition |
| O=C=C(C1C=C1)C1CC=C(F)C1 | -51 ± 1 | 18 ± 1 | addition |
| OC1=C(C2C=C2)[C@@]2(F)C=C[C@@H]1C2 | -47 ± 1 | 20 ± 1 | [4+2] cycloaddition |

Reactions of CCC=C=C(BOC)OC

| product | reaction energy (kcal/mol) | barrier (kcal/mol) | kind |
|---|---|---|---|
| C=O.CCCC#CBOC | +6 ± 1 | 50 ± 1 | loss of formaldehyde |
| C#CC(BOC)OC.C=C | +38 ± 1 | 66 ± 1 | loss of ethylene |
| C/C=C/C#CBOC.CO | +10 ± 1 | 70 ± 1 | loss of methanol |
| C=[O+]/[BH-]=C(\C=C/CC)OC | +31 ± 2 | 72 ± 1 | [1,5] hydrogen shift |
| BOC.C/C=C\C#COC | +43 ± 1 | 74 ± 1 |  |
| CC/C=C(/C)C(=O)BOC | -26 ± 1 | 76 ± 2 | [1,3] shift of a group |

Reactions of BCOCCC

| product | reaction energy (kcal/mol) | barrier (kcal/mol) | kind |
|---|---|---|---|
| CC1BCOC1.[H][H] | +11 ± 1 | 28 ± 1 | loss of hydrogen |
| C[O+]1[BH2-]CCC1 | -13 ± 1 | 41 ± 1 |  |
| [BH3-]C/[O+]=C\CC | +39 ± 1 | 43 ± 1 | [1,4] hydrogen shift |
| BC(C)COC | +1 ± 1 | 47 ± 1 |  |
| C=[O+][BH2-]CCC | -3 ± 1 | 54 ± 1 |  |
| BCO.C=CC | +17 ± 1 | 73 ± 1 | loss of propene |

Reactions of C[C@@]1(O)PO[C@@H]2O[C@@]21S

| product | reaction energy (kcal/mol) | barrier (kcal/mol) | kind |
|---|---|---|---|
| C[C@@]1(O)PO[C@@H](S)C1=O | -20 ± 1 | 26 ± 1 |  |
| C[C@@]1(O)PO[C@H](O)C1=S | -17 ± 1 | 36 ± 1 |  |
| CC1=PO[C@@H]2O[C@]12S.O | +3 ± 1 | 53 ± 1 | loss of water |

Reactions of CC(C)(C)C1([SiH3])C=NCC1

| product | reaction energy (kcal/mol) | barrier (kcal/mol) | kind |
|---|---|---|---|
| CC(C)(C)C1=CN=CC1.[SiH4] | +22 ± 1 | 52 ± 1 |  |
| CC(C)(C)C1([SiH3])[C]NCC1 | +31 ± 1 | 75 ± 1 | [1,2] hydrogen shift |
| CC(C)(C)C1([SiH3])C=[NH+][CH-]C1 | +37 ± 1 | 76 ± 1 | [1,2] hydrogen shift |
| C/C=N\C=C(/[SiH3])C(C)(C)C | +13 ± 1 | 110 ± 1 |  |

Reactions of C=c1ocn/c1=C\Cl

| product | reaction energy (kcal/mol) | barrier (kcal/mol) | kind |
|---|---|---|---|
| ClC1CC2=C1N=CO2 | +24 ± 1 | 51 ± 1 | ring closure (ring of 4) |
| C=C1/C(=N\C=O)C1Cl | +43 ± 1 | 64 ± 1 | [1,5] shift of a group |